Computed reactions and their energies (electronic energies, gas phase; products apart; closed-shell steps only)

N#CCCO[SiH2]c1ccc(C#N)cc1
* C=CC#N.N#Cc1ccc([SiH2]O)cc1, energy change 14.8 ± 1.0 kcal/mol
* N#Cc1ccc([SiH2]OCC=C=N)cc1, energy change 26.6 ± 1.0 kcal/mol

C=CCCO[SiH2]Br
* Br[SiH]1CCCCO1, energy change -27.7 ± 0.5 kcal/mol
* BrC1CCO[SiH2]C1, energy change 7.7 ± 0.5 kcal/mol
* C[C@H]1CCO[Si@@H]1Br, energy change -24.2 ± 0.5 kcal/mol
* C=CC=C.O[SiH2]Br, energy change 10.3 ± 0.5 kcal/mol  (loss of butadiene)
* Br[SiH2]C1CCOC1, energy change 16.5 ± 0.5 kcal/mol
* C=CCC=O.[SiH3]Br, energy change 46.3 ± 0.5 kcal/mol
* C=C1CCO[SiH]1Br.[H][H], energy change 12.5 ± 0.5 kcal/mol  (loss of hydrogen)

CCCO[SiH3]
* C=CC.O[SiH3], energy change 13.4 ± 0.3 kcal/mol  (loss of propene)
* C1CO[SiH2]C1.[H][H], energy change 12.9 ± 0.3 kcal/mol  (loss of hydrogen)
* CCC=O.[SiH4], energy change 40.4 ± 0.4 kcal/mol
* OCCC[SiH3], energy change 23.6 ± 0.3 kcal/mol
* C1CC1.O[SiH3], energy change 21.1 ± 0.4 kcal/mol

CC(C)CO[SiH2]S(C)=O
* CC(C)C1O[SiH2]1.CSO, energy change 39.6 ± 0.6 kcal/mol
* [CH2-][S+](O)[SiH2]OCC(C)C, energy change 22.2 ± 0.6 kcal/mol  ([1,3] hydrogen shift)
* C=S.CC(C)CO[SiH2]O, energy change -22.8 ± 0.6 kcal/mol
* C=C(C)C.CS(=O)[SiH2]O, energy change 9.7 ± 0.6 kcal/mol
* CCC(C)O[SiH2]S(C)=O, energy change -2.0 ± 0.6 kcal/mol

CS(=O)CO[SiH3]
* C=O.CSO[SiH3], energy change 14.3 ± 0.5 kcal/mol  (loss of formaldehyde)
* [CH2-][S+](O)CO[SiH3], energy change 29.3 ± 0.4 kcal/mol  ([1,3] hydrogen shift)
* C[S+](O)[CH-]O[SiH3], energy change 32.6 ± 0.5 kcal/mol  ([1,3] hydrogen shift)

FC[SiH2]OCc1cccs1
* C[SiH](F)OCc1cccs1, energy change -66.3 ± 0.7 kcal/mol
* F[SiH2]COCc1cccs1, energy change -14.3 ± 0.7 kcal/mol
* [O-][SiH](CF)CC1=[S+]C=CC1, energy change 29.0 ± 0.8 kcal/mol
* C=[SiH]OCc1cccs1.F, energy change 27.8 ± 0.7 kcal/mol  (loss of hydrogen fluoride)
* F[C@H]1[SiH2]OC[C@@H]2C=C[C@@H]1S2, energy change 51.2 ± 0.7 kcal/mol
* FC[SiH2]O/C=C1/C=CCS1, energy change 13.7 ± 0.7 kcal/mol  ([1,5] hydrogen shift)